Partners for O=Cc1ccccn1: lowest calculated barriers found (electronic energies, gas phase; relative to separate molecules; ±3 kJ/mol)

methylborane: CBC1(C=O)CC=CC=N1, barrier 78 kJ/mol, ΔE 8 kJ/mol
hydrogen fluoride: OC(F)c1ccccn1, barrier 148 kJ/mol, ΔE -43 kJ/mol
ozone: O=CC1=NC=C[C@H]2OOO[C@@H]12, barrier 58 kJ/mol, ΔE -83 kJ/mol
nitrone: CN1C[C@H]2C=NC(C=O)=C[C@H]2O1, barrier 95 kJ/mol, ΔE 9 kJ/mol
methyl vinyl ether: CO[C@H]1C[C@@H]2C=C[C@H]1C(C=O)=N2, barrier 125 kJ/mol, ΔE -18 kJ/mol